Calculated start, saddle point and product (gas phase, no zero-point energy; ±3 kJ/mol)

CC(=O)[O-].C[Si](C)(Cl)CS → CC(=O)O.C[Si](C)(Cl)C[S-] (hydrogen transfer between molecules)

22
reactant, positions in Å
C -1.08 -2.06 -0.00
Si -0.40 -1.15 1.48
C -1.15 0.52 1.73
C 1.45 -1.16 1.55
Cl -1.06 -2.34 3.10
S -0.56 -1.42 -1.63
H -0.78 -3.10 0.08
H -2.17 -2.04 0.06
H -2.24 0.47 1.64
H -0.90 0.90 2.72
H -0.74 1.19 0.97
H 1.79 -0.84 2.54
H 1.82 -0.46 0.80
H 1.85 -2.16 1.36
H 0.10 -0.25 -1.23
C 0.40 2.00 -2.77
C 1.02 2.10 -1.37
O 1.59 3.15 -1.05
O 0.90 1.06 -0.64
H 0.54 2.92 -3.32
H -0.67 1.77 -2.68
H 0.85 1.17 -3.31

22
transition state, 1 kJ/mol above the reactant
C -1.00 -2.02 -0.05
Si -0.36 -1.16 1.47
C -1.09 0.52 1.74
C 1.49 -1.18 1.60
Cl -1.08 -2.35 3.07
S -0.40 -1.33 -1.63
H -0.71 -3.07 0.01
H -2.10 -1.99 -0.02
H -2.18 0.48 1.66
H -0.82 0.90 2.72
H -0.69 1.19 0.98
H 1.80 -0.86 2.59
H 1.89 -0.50 0.86
H 1.88 -2.19 1.43
H 0.30 -0.10 -1.16
C 0.19 1.94 -2.75
C 0.95 2.09 -1.43
O 1.47 3.17 -1.16
O 0.98 1.05 -0.69
H 0.31 2.84 -3.35
H -0.86 1.76 -2.54
H 0.56 1.08 -3.30

22
product, -26 kJ/mol relative to the reactant
C -1.20 -2.03 -0.05
Si -0.57 -1.24 1.48
C -1.29 0.43 1.83
C 1.28 -1.26 1.63
Cl -1.21 -2.42 3.14
S -0.67 -0.92 -1.42
H -0.78 -3.03 -0.18
H -2.29 -2.13 -0.04
H -2.37 0.42 1.71
H -1.06 0.73 2.86
H -0.87 1.17 1.15
H 1.58 -0.95 2.63
H 1.73 -0.59 0.90
H 1.67 -2.27 1.46
H 0.57 0.61 -0.82
C 0.54 1.81 -2.89
C 1.28 2.23 -1.64
O 1.94 3.24 -1.57
O 1.17 1.40 -0.60
H 0.64 2.59 -3.63
H -0.51 1.62 -2.66
H 0.94 0.87 -3.26

Changing bonds at start, saddle and product (Å; atoms numbered as listed): S6-H15 1.40, 1.49, 2.06; H15-O19 1.64, 1.41, 1.01


CC1=C(S)CS1 → C=C(S)C(C)=S (ring opening)

12
reactant, positions in Å
C 1.56 1.11 -0.46
C 0.29 0.34 -0.45
C -0.33 -0.47 0.43
S 0.24 -1.06 1.98
C -1.54 -0.86 -0.36
S -0.93 0.21 -1.73
H 1.36 2.16 -0.65
H 2.22 0.74 -1.24
H 2.06 1.00 0.50
H -0.69 -0.46 2.75
H -1.59 -1.90 -0.64
H -2.50 -0.51 0.03

12
transition state, 117 kJ/mol above the reactant
C 1.46 1.21 -0.38
C 0.25 0.35 -0.58
C -0.31 -0.56 0.29
S 0.53 -1.34 1.62
C -1.63 -0.88 -0.11
S -0.68 0.35 -2.01
H 1.31 2.16 -0.88
H 2.34 0.74 -0.82
H 1.64 1.36 0.68
H -0.39 -1.13 2.57
H -2.03 -1.88 0.01
H -2.35 -0.08 -0.23

12
product, 10 kJ/mol relative to the reactant
C 1.42 1.17 -0.36
C 0.14 0.49 -0.76
C -0.43 -0.47 0.21
S 0.75 -1.20 1.32
C -1.74 -0.74 0.25
S -0.56 0.79 -2.20
H 1.70 1.93 -1.08
H 2.23 0.43 -0.30
H 1.32 1.61 0.63
H -0.12 -2.01 1.92
H -2.16 -1.43 0.98
H -2.41 -0.26 -0.45

Changing bonds at start, saddle and product (Å; atoms numbered as listed): C5-S6 1.85, 2.45, 3.12


CCC(C)N(O)/C(C#N)=C/F → CCC(C)/[N+]([O-])=C(\C#N)CF ([1,4] hydrogen shift)

22
reactant, positions in Å
C 1.88 1.52 -1.19
C 1.85 0.15 -0.54
C 0.62 -0.07 0.33
C 0.68 -1.40 1.08
N -0.60 0.07 -0.49
O -0.70 -0.97 -1.44
C -1.81 0.18 0.22
C -1.82 1.12 1.30
N -1.80 1.86 2.19
C -2.94 -0.45 -0.12
F -4.07 -0.20 0.55
H 1.04 1.65 -1.87
H 2.80 1.65 -1.76
H 1.83 2.31 -0.44
H 2.72 0.01 0.09
H 1.88 -0.64 -1.30
H 0.55 0.75 1.05
H 1.50 -1.37 1.80
H 0.86 -2.23 0.41
H -0.24 -1.58 1.64
H -0.76 -1.80 -0.94
H -3.06 -1.13 -0.95

22
transition state, 115 kJ/mol above the reactant
C 1.51 1.56 -1.06
C 1.83 0.19 -0.47
C 0.76 -0.29 0.50
C 1.09 -1.64 1.12
N -0.53 -0.38 -0.19
O -0.75 -1.40 -1.02
C -1.66 0.25 0.10
C -1.70 1.24 1.13
N -1.72 2.06 1.94
C -2.80 -0.34 -0.52
F -3.98 -0.04 0.09
H 0.60 1.53 -1.66
H 2.32 1.90 -1.70
H 1.37 2.30 -0.27
H 2.77 0.23 0.08
H 1.94 -0.55 -1.26
H 0.61 0.46 1.28
H 2.02 -1.55 1.68
H 1.22 -2.39 0.35
H 0.30 -1.96 1.80
H -1.92 -1.51 -0.72
H -2.88 -0.27 -1.60

22
product, -51 kJ/mol relative to the reactant
C 1.35 1.51 -1.17
C 1.82 0.22 -0.50
C 0.83 -0.30 0.54
C 1.28 -1.60 1.17
N -0.47 -0.54 -0.15
O -0.47 -1.36 -1.11
C -1.59 0.06 0.21
C -1.62 0.99 1.27
N -1.66 1.75 2.15
C -2.81 -0.30 -0.59
F -3.89 0.39 -0.10
H 0.44 1.34 -1.74
H 2.11 1.87 -1.86
H 1.16 2.29 -0.44
H 2.76 0.39 0.03
H 1.99 -0.56 -1.23
H 0.64 0.46 1.29
H 2.23 -1.45 1.67
H 1.39 -2.37 0.41
H 0.55 -1.94 1.92
H -2.99 -1.37 -0.52
H -2.65 -0.05 -1.64

Bond lengths, start to saddle to product (Å; atoms in order): O6-H21 0.97, 1.22, 2.59; C10-H21 2.69, 1.48, 1.09